Isomers, calculated energies in kJ/mol (electronic energies, gas phase; best shapes found; ±2 kJ/mol)

C=C(C)/C(NO)=C(/N)CCC  0
C=C(N)/C(NO)=C(/C)CCC  3
CCCC1(N)C(=C(C)C)N1O  66

CCOC(=O)OC(C)(C)C=N  0
CCOC1(O)N=CC(C)(C)O1  31
CCOC(=O)ONC=C(C)C  163
CCOC1ON=CC(C)(C)O1  208

CC(=N)/C=C/C#N  0
CC(=N)/C=C\C#N  12
CC1=CC(C#N)N1  86
CC1=CC2C(=N)N12  256

C=C/C(C)=C(/C)F  0
C=CC(=C)C(C)F  15
C=C/C(=C/C)CF  27
CC(F)C1=CCC1  54

C#CCC/C=N/N=C  0
C#CC(C)/C=N/N=C  1
C#CC(=C)/C=N\NC  23
C#C[C@@H]1C[C@H]1/N=N/C  48
C#C[C@@H]1C[C@H]1NN=C  59
C#CC1C/C1=N/NC  110

Cl[SiH2]c1ccncc1  0
Cl[SiH2]c1c[c-][nH+]cc1  182
Cl[Si@@H]1C2=CCN=C[C@H]21  222
Cl[Si@@H]1C2=CCN=C[C@@H]21  222
Cl[SiH2]C1C=C=CC=N1  301

CC(=N)CC(=O)F  0
CC(=N)[C@@H]1O[C@@H]1F  153
CC1=CC(F)ON1  199
CC1(F)C=CON1  206
CC(/C=C/F)=[NH+]/[O-]  252

C[Si](C)(Cl)CC(F)(F)F  0
C[Si](C)(Cl)C(F)(F)CF  98
C[SiH](CCl)CC(F)(F)F  188

C=C[Si@H](C)O[C@@H]1CCC[C@@H]1C  0
C[C@H]1CCC[C@]12CC[SiH2]CO2  114
C=C[SiH2]CO[C@@H]1CCC[C@@H]1C  203

C[C@@H]1CPO[C@H](S)S1  0
CC(CPO)SC=S  23
CC(CP)SC(=O)S  23
CC(S)CPOC=S  42
C/C=C/POC(S)S  92